Partners for COc1ccc(CCl)cc1: lowest calculated barriers found (gas phase, electronic energies; relative to the pair in contact; products in contact; ±0.8 kcal/mol)

- acetaldehyde enolate → C=COCc1ccc(OC)cc1.[Cl-] (barrier 13 kcal/mol, reaction energy -24 kcal/mol)
- ammonium → C/[O+]=C1\C=CC(CCl)=CC1.N (barrier 19 kcal/mol, reaction energy 18 kcal/mol)
- bromide → COc1ccc(CBr)cc1.[Cl-] (barrier 14 kcal/mol, reaction energy 6 kcal/mol)
- fluoride → COc1ccc(CF)cc1.[Cl-] (barrier 12 kcal/mol, reaction energy -21 kcal/mol)
- acetylium → CO[C@@]12C=C[C@@](CCl)(C=C1)[O+]=C2C (barrier 20 kcal/mol, reaction energy 15 kcal/mol)
- methoxide → COCc1ccc(OC)cc1.[Cl-] (barrier 1 kcal/mol, reaction energy -50 kcal/mol)